Loss of hydrogen sulfide, calculated (electronic energies, gas phase; products apart; closed-shell steps only)

reaction energy, barrier in kcal/mol
CC[C@@H](F)[C@H](S)CF>>CC/C(F)=C\CF.S  +22.1 ± 0.6  79.8 ± 2.1
C[C@@](N)(SS)[C@@H](S)CS>>C=C(S)C(C)(N)SS.S  +18.0 ± 0.7  73.6 ± 0.7
CC/C(O)=C(\C)CS>>C=C(C)/C(O)=C/C.S  +17.9 ± 0.6  58.5 ± 0.7
CC/C(CS)=C(\O)CO>>C=C(CC)C(=O)CO.S  +6.6 ± 0.6  58.5 ± 0.6
C[C@@](N)(SS)[C@@H](S)CS>>CC(N)(/C=C/S)SS.S  +21.2 ± 0.7  70.9 ± 0.8
CCSC1(S)C[SiH2]CO1>>CCSC1=C[SiH2]CO1.S  +12.5 ± 0.6  40.7 ± 0.6
OC(S)C1=COC1>>O=CC1=COC1.S  +6.2 ± 0.5  38.7 ± 0.5
COC(O)(S)C(C)C>>COC(=O)C(C)C.S  -7.4 ± 0.6  29.6 ± 0.6
CC[C@@H](F)[C@H](S)CF>>CCC(F)/C=C/F.S  +22.6 ± 0.6  78.3 ± 2.1
C/C=C/C(C)(F)S>>C=C/C=C(\C)F.S  +18.9 ± 0.5  65.4 ± 2.1